Calculated reactions (gas phase, electronic energies)

product, barrier (eV)

From N[C@@H]1CN1[C@H](F)SC#CF
N=CCNC(F)SC#CF	1.36 ± 0.03

From CC1(N=S)CC1=O
CC1=NSC(=O)C1	0.23 ± 0.09
C=C1OSN=C1C	0.69 ± 0.09

From CC#CC/C=N/[OH2+]
C#[N+]CC#CC.O	0.30 ± 0.02
C/C=C1\CC1N=[OH+]	1.41 ± 0.02
CC#CC/C=[NH+]/O	1.53 ± 0.02

From CP/C(Cl)=C(\C)C(N)CN
CP1[C@@H](Cl)[C@]1(C)[C@H](N)CN	2.27 ± 0.09
CP1[C@@H](Cl)[C@@]1(C)[C@H](N)CN	2.45 ± 0.09
CP1[C@@H](Cl)[C@]1(C)[C@@H](N)CN	2.48 ± 0.09
C/C=C(/Cl)PC.N=CCN	4.38 ± 0.03
CN.CP/C(Cl)=C(\C)C=N	4.51 ± 0.03